Easiest reactions found, calculated (gas phase, no zero-point energy; products apart; closed-shell steps only)

reaction, barrier, reaction energy (kcal/mol)
CCC[SiH2]c1ccc(C(F)(F)F)cc1>>CCC[Si@@H]1[C@@H]2C=C(C(F)(F)F)C=C[C@@H]21,80.2 ± 2.2,35.6 ± 1.0
COc1ccc([SiH2]CO)cc1>>COc1ccc([SiH](C)O)cc1,59.8 ± 0.8,-52.1 ± 0.8
COc1ccc([SiH2]CO)cc1>>COc1ccc(C[SiH2]O)cc1,60.8 ± 0.8,-41.3 ± 0.8
COc1ccc([SiH2]CO)cc1>>C=O.C[O+]=C1C=CC([SiH2-])C=C1,66.5 ± 0.8,66.0 ± 0.8
COc1ccc([SiH2]CO)cc1>>C=O.C[O+]=C1C=CC(=[SiH-])C=C1.[H][H],78.8 ± 0.8,75.5 ± 0.8
COc1ccc([SiH2]CO)cc1>>COC1=CC=C2[SiH2]COC2C1,79.3 ± 0.8,21.3 ± 0.8
COc1ccc([SiH2]CO)cc1>>COC1=C[C@@H]2OC[SiH2][C@H]2C=C1,81.1 ± 0.8,28.2 ± 0.8
[SiH3]CC1CCC1>>C=C.C=CC[SiH3],65.1 ± 2.0,21.7 ± 0.4
[SiH3]CC1CCC1>>CCC/C=C/[SiH3],69.0 ± 2.0,-5.6 ± 0.4
[SiH3]CC1CCC1>>C=CCCC[SiH3],70.6 ± 0.5,-2.9 ± 0.4
[SiH3]CC1CCC1>>C=C(CC)C[SiH3],78.4 ± 2.0,-6.8 ± 0.4
[SiH3]CC1CCC1>>C1[SiH2][C@H]2C[C@@H]1C2.[H][H],84.0 ± 0.4,18.8 ± 0.4
[SiH3]CC1CCC1>>CCC/C=C\[SiH3],90.9 ± 0.4,-4.2 ± 0.4
[SiH3]CC1CCC1>>C1CC2(C1)C[SiH2]2.[H][H],95.9 ± 0.4,46.6 ± 0.4
CC[SiH2]C>>C=C.C[SiH3],83.7 ± 0.3,32.8 ± 0.3
CC[SiH2]C>>C=[SiH]CC.[H][H],91.3 ± 0.3,56.6 ± 0.3
CC[SiH2]C>>C/C=[SiH]/C.[H][H],92.0 ± 0.3,55.4 ± 0.3
CC[SiH2]C>>C[SiH]1CC1.[H][H],93.3 ± 0.3,44.8 ± 0.3
CC[SiH2]C>>C=[SiH2].CC,94.9 ± 0.3,50.7 ± 0.3
CC[SiH2]C>>C.CC=[SiH2],97.9 ± 0.3,49.1 ± 0.3
CC[SiH2]C>>C.C1C[SiH2]1,101.5 ± 0.4,39.1 ± 0.3